Calculated reactions, lowest barriers found (gas phase, no zero-point energy; reactants and products apart)

Cl[SiH2]c1ccccc1.c1c[nH]cn1
1. Cl[SiH2]C1=C[C@@H]2C=C[C@H]1[C@@H]1N=CN[C@H]21; barrier 41.7 ± 0.9 kcal/mol, reaction energy 15.7 ± 0.9 kcal/mol  ([4+2] cycloaddition)
2. Cl[SiH2][C@]12C=C[C@H](C=C1)[C@@H]1N=CN[C@@H]12; barrier 44.5 ± 0.9 kcal/mol, reaction energy 20.2 ± 0.9 kcal/mol  ([4+2] cycloaddition)
3. Cl[SiH2]C1=C[C@@H]2C=C[C@H]1N1C=CN[C@H]21; barrier 53.4 ± 0.9 kcal/mol, reaction energy 39.2 ± 0.9 kcal/mol  ([4+2] cycloaddition)
4. Cl[SiH2]c1ccccc1C1N=CCN1; barrier 57.0 ± 0.9 kcal/mol, reaction energy -0.7 ± 0.9 kcal/mol  (addition)
5. Cl[SiH2]C1=CC=CCC1n1ccnc1; barrier 62.2 ± 0.9 kcal/mol, reaction energy 11.8 ± 0.9 kcal/mol  (addition)

CS(=O)[SiH2]Cl.c1c[nH]cn1
1. CS(=O)[SiH](Cl)C1N=CCN1; barrier 35.5 ± 0.8 kcal/mol, reaction energy -2.7 ± 0.7 kcal/mol  (addition)
2. C[S+](OC1CN=CN1)[SiH-]Cl; barrier 47.7 ± 0.7 kcal/mol, reaction energy 16.6 ± 0.7 kcal/mol  (addition)
3. [CH2-][S+](OC1CN=CN1)[SiH2]Cl; barrier 61.2 ± 0.8 kcal/mol, reaction energy 23.9 ± 0.7 kcal/mol  (addition)
4. C=S.Cl[SiH2]OC1CNC=N1; barrier 65.7 ± 0.8 kcal/mol, reaction energy -19.1 ± 0.7 kcal/mol

[SiH3]Cl.c1c[nH]cn1
1. Cl.[SiH3]n1ccnc1; barrier 35.3 ± 0.5 kcal/mol, reaction energy 11.0 ± 0.5 kcal/mol
2. Cl[SiH2]C1C=NCN1; barrier 37.5 ± 0.5 kcal/mol, reaction energy 0.0 ± 0.5 kcal/mol  (addition)
3. Cl[SiH2]C1N=CCN1; barrier 39.5 ± 0.5 kcal/mol, reaction energy 0.7 ± 0.5 kcal/mol  (addition)
4. Cl.[SiH3]c1cnc[nH]1; barrier 46.5 ± 0.5 kcal/mol, reaction energy 20.0 ± 0.5 kcal/mol

CN(C)[SiH2]Cl.c1c[nH]cn1
1. CN(C)[Si@@H](Cl)[C@H]1C=NCN1; barrier 38.2 ± 0.7 kcal/mol, reaction energy -1.7 ± 0.7 kcal/mol  (addition)
2. CN(C)[Si@@H](Cl)[C@@H]1N=CCN1; barrier 38.4 ± 0.7 kcal/mol, reaction energy -0.6 ± 0.7 kcal/mol  (addition)
3. CN(C)[Si@@H](Cl)[C@H]1N=CCN1; barrier 40.7 ± 0.7 kcal/mol, reaction energy -0.5 ± 0.7 kcal/mol  (addition)

Cl[SiH2]Cl.c1c[nH]cn1
1. Cl[SiH](Cl)C1C=NCN1; barrier 35.3 ± 0.6 kcal/mol, reaction energy -1.8 ± 0.6 kcal/mol  (addition)
2. Cl[SiH](Cl)C1N=CCN1; barrier 37.6 ± 0.6 kcal/mol, reaction energy -0.8 ± 0.6 kcal/mol  (addition)

C=C[SiH2]Cl.c1c[nH]cn1
1. C=C[Si@@H](Cl)[C@@H]1C=NCN1; barrier 36.7 ± 0.6 kcal/mol, reaction energy -1.0 ± 0.7 kcal/mol  (addition)
2. C=C[Si@@H](Cl)[C@@H]1N=CCN1; barrier 39.6 ± 0.6 kcal/mol, reaction energy -0.5 ± 0.7 kcal/mol  (addition)
3. C[C@@H]([SiH2]Cl)[C@@H]1C=NC=N1; barrier 43.6 ± 0.6 kcal/mol, reaction energy -9.6 ± 0.6 kcal/mol  (addition)
4. Cl[SiH2]CCC1C=NC=N1; barrier 44.7 ± 0.7 kcal/mol, reaction energy -9.9 ± 0.6 kcal/mol  (addition)
5. C[C@@H]([SiH2]Cl)[C@H]1C=NC=N1; barrier 45.5 ± 0.7 kcal/mol, reaction energy -9.5 ± 0.6 kcal/mol  (addition)
6. Cl[SiH2]CCn1ccnc1; barrier 49.8 ± 0.6 kcal/mol, reaction energy -21.8 ± 0.6 kcal/mol  (addition)
7. CC(Cl)[SiH2]n1ccnc1; barrier 56.3 ± 0.6 kcal/mol, reaction energy -8.3 ± 0.6 kcal/mol
8. Cl[SiH2]/C=C\C1C=NCN1; barrier 59.6 ± 0.6 kcal/mol, reaction energy 5.1 ± 0.6 kcal/mol  (addition)
9. C=C([SiH2]Cl)C1C=NCN1; barrier 62.0 ± 0.6 kcal/mol, reaction energy 4.2 ± 0.6 kcal/mol  (addition)

O=C(O)C[SiH2]Cl.c1c[nH]cn1
1. O=C(C[SiH2]Cl)OC1CN=CN1; barrier 33.8 ± 0.8 kcal/mol, reaction energy 0.6 ± 0.8 kcal/mol  (addition)
2. O=C(O)C[Si@@H](Cl)[C@@H]1C=NCN1; barrier 38.6 ± 0.8 kcal/mol, reaction energy -1.8 ± 0.8 kcal/mol  (addition)
3. O=C(O)C[Si@@H](Cl)[C@H]1N=CCN1; barrier 40.1 ± 0.8 kcal/mol, reaction energy -2.0 ± 0.8 kcal/mol  (addition)
4. O[C@@]1(C[SiH2]Cl)O[C@H]2C=N[C@@H]1N2; barrier 44.9 ± 0.8 kcal/mol, reaction energy 29.7 ± 0.8 kcal/mol  ([4+2] cycloaddition)
5. OC(O)(C[SiH2]Cl)n1ccnc1; barrier 50.2 ± 0.8 kcal/mol, reaction energy 3.6 ± 0.8 kcal/mol  (addition)

Cc1ccc([SiH2]Cl)cc1.c1c[nH]cn1
1. C[C@]12C=C[C@]([SiH2]Cl)(C=C1)[C@@H]1NC=N[C@@H]12; barrier 42.5 ± 1.0 kcal/mol, reaction energy 19.7 ± 1.0 kcal/mol  ([4+2] cycloaddition)
2. CC1=C[C@@H](n2ccnc2)[C@H]([SiH2]Cl)C=C1; barrier 58.8 ± 1.1 kcal/mol, reaction energy 11.7 ± 1.0 kcal/mol  (addition)

C#CC[SiH2]Cl.c1c[nH]cn1
1. Cl[SiH2]CC1=C[C@@H]2N=C[C@H]1N2; barrier 31.1 ± 0.7 kcal/mol, reaction energy -5.3 ± 0.7 kcal/mol  ([4+2] cycloaddition)
2. C#CC[Si@@H](Cl)[C@@H]1C=NCN1; barrier 38.7 ± 0.7 kcal/mol, reaction energy -1.2 ± 0.7 kcal/mol  (addition)
3. C=C(C[SiH2]Cl)C1C=NC=N1; barrier 49.9 ± 0.7 kcal/mol, reaction energy -19.7 ± 0.7 kcal/mol  (addition)
4. Cl[SiH2]C/C=C/C1C=NC=N1; barrier 54.0 ± 0.7 kcal/mol, reaction energy -19.0 ± 0.7 kcal/mol  (addition)
5. C=C(C[SiH2]Cl)C1N=CC=N1; barrier 58.6 ± 0.7 kcal/mol, reaction energy -22.1 ± 0.7 kcal/mol  (addition)

C=CC(=C)C.CC(=O)O[SiH2]Cl
1. CC(=O)O[SiH](Cl)CC=C(C)C; barrier 28.5 ± 0.8 kcal/mol, reaction energy -34.0 ± 0.8 kcal/mol  (addition)
2. C=C[C@@H](C)C[Si@H](Cl)OC(C)=O; barrier 38.6 ± 0.8 kcal/mol, reaction energy -29.2 ± 0.8 kcal/mol
3. C/C=C(\C)C[SiH](Cl)OC(C)=O; barrier 49.6 ± 0.8 kcal/mol, reaction energy -32.6 ± 0.8 kcal/mol  (addition)
4. CC(C)=CCCC(=O)O[SiH2]Cl; barrier 51.8 ± 2.1 kcal/mol, reaction energy -20.6 ± 0.8 kcal/mol  (addition)
5. C=CC(C)COC(=C)O[SiH2]Cl; barrier 51.9 ± 0.8 kcal/mol, reaction energy 13.5 ± 0.8 kcal/mol  (addition)
6. C=CC(C)(C)[SiH](Cl)OC(C)=O; barrier 52.3 ± 0.8 kcal/mol, reaction energy -28.4 ± 0.8 kcal/mol  (addition)

C=CC(=C)C.CO[SiH2]Cl
1. C/C=C(/C)C[SiH](Cl)OC; barrier 29.4 ± 0.6 kcal/mol, reaction energy -33.4 ± 0.6 kcal/mol  (addition)
2. CO[SiH](Cl)CC=C(C)C; barrier 32.4 ± 0.6 kcal/mol, reaction energy -33.2 ± 0.6 kcal/mol  (addition)
3. C/C=C(\C)C[SiH](Cl)OC; barrier 50.4 ± 0.6 kcal/mol, reaction energy -32.7 ± 0.6 kcal/mol  (addition)
4. C=C[C@@H](C)C[Si@H](Cl)OC; barrier 50.7 ± 0.7 kcal/mol, reaction energy -28.8 ± 0.6 kcal/mol  (addition)
5. C/C=C(/C)CCO[SiH2]Cl; barrier 55.7 ± 2.1 kcal/mol, reaction energy -23.4 ± 0.6 kcal/mol  (addition)
6. C=CC(C)(C)[SiH](Cl)OC; barrier 61.7 ± 0.7 kcal/mol, reaction energy -28.4 ± 0.6 kcal/mol  (addition)

C=CC(=C)C.NC[SiH2]Cl
1. C/C=C(/C)C[SiH](Cl)CN; barrier 32.1 ± 0.6 kcal/mol, reaction energy -32.3 ± 0.6 kcal/mol  (addition)
2. CC(C)=CCNC[SiH2]Cl; barrier 36.8 ± 0.6 kcal/mol, reaction energy -15.1 ± 0.6 kcal/mol  (addition)
3. C/C=C(/C)CNC[SiH2]Cl; barrier 42.8 ± 0.6 kcal/mol, reaction energy -15.2 ± 0.6 kcal/mol  (addition)
4. CC(C)=CC[SiH](Cl)CN; barrier 48.7 ± 0.6 kcal/mol, reaction energy -32.2 ± 0.6 kcal/mol  (addition)
5. C/C=C(\C)C[SiH](Cl)CN; barrier 50.5 ± 0.6 kcal/mol, reaction energy -31.0 ± 0.6 kcal/mol  (addition)
6. C=CC(C)(C)NC[SiH2]Cl; barrier 56.9 ± 2.1 kcal/mol, reaction energy -15.4 ± 0.6 kcal/mol  (addition)